Easiest calculated reactions found for CC(=O)NCCBr, by partner (electronic energies, gas phase; relative to separate molecules; products apart, ions in contact; from a machine-learned potential, ±3 kJ/mol)

| partner | products | barrier (kJ/mol) | reaction energy (kJ/mol) |
|---|---|---|---|
| acetic acid | CC(=O)OC(C)(O)NCCBr | 54 | +23 |
| nitrone | C=[N+](C)OCCNC(C)=O.[Br-] | 91 | -2 |
| hydrogen fluoride | CC(O)(F)NCCBr | 97 | +17 |
| methanethiol | CSC(C)(O)NCCBr | 129 | +23 |
| methyl hydroperoxide | COOC(C)=O.NCCBr | 142 | +19 |
| methanol | COC(C)(O)NCCBr | 148 | +19 |
| silane | CC(NCCBr)O[SiH3] | 153 | -92 |
| phosphaethene | CPN(CCBr)C(C)=O | 161 | -128 |
| methyl azide | CN1N=NC(C)(NCCBr)O1 | 195 | +121 |